Calculated reactions, lowest barriers found (gas phase, no zero-point energy; reactants and products apart; from a machine-learned potential)

**CCCOC(=O)CC(C)(C)C**
* C=CC.CC(C)(C)CC(=O)O, ΔE 15.7 ± 0.4 kcal/mol; barrier 54.9 ± 0.5 kcal/mol
* C=C(C)C.C=C(O)OCCC, ΔE 48.2 ± 0.4 kcal/mol; barrier 70.7 ± 0.5 kcal/mol
* CC(C)(C)C=C=O.CCCO, ΔE 41.5 ± 0.4 kcal/mol; barrier 82.1 ± 0.4 kcal/mol
* CC(C)(C)CC(=O)CCCO, ΔE 13.2 ± 0.4 kcal/mol; barrier 91.7 ± 0.5 kcal/mol
* C.CCCOC(=O)C=C(C)C, ΔE 18.1 ± 0.5 kcal/mol; barrier 104.7 ± 0.5 kcal/mol


**C=C(N=O)OC.CC=C=NCCl**
* COC1=NOC(C)/C(=N/CCl)C1, ΔE -61.0 ± 2.2 kcal/mol; barrier 21.0 ± 2.2 kcal/mol
* CO[C@]1(N=O)C[C@H](C)[C]N1CCl, ΔE -9.8 ± 2.2 kcal/mol; barrier 21.6 ± 2.2 kcal/mol


**C=CC(C#N)(C(=C)P)P(C)N**
* C=C/C(C#N)=C(/C)P.C=PN, ΔE 20.8 ± 0.8 kcal/mol; barrier 41.0 ± 0.8 kcal/mol
* C=C(P)/C(C#N)=C\C.C=PN, ΔE 25.3 ± 0.8 kcal/mol; barrier 45.2 ± 0.8 kcal/mol
* C=C1P[C@H](C)[C@]1(C#N)P(C)N, ΔE -8.3 ± 0.8 kcal/mol; barrier 47.5 ± 2.2 kcal/mol
* C/C=C(/C#N)P(C)N.C=C=P, ΔE 26.2 ± 0.8 kcal/mol; barrier 50.8 ± 0.8 kcal/mol
* C=CC(=C=N)C(=C)P.CP=N, ΔE 56.4 ± 0.8 kcal/mol; barrier 51.0 ± 0.8 kcal/mol
* C=C1PCCC1(C#N)P(C)N, ΔE -24.1 ± 0.8 kcal/mol; barrier 53.9 ± 0.8 kcal/mol
* C=C=P.C=CC(=C=N)P(C)N, ΔE 51.5 ± 0.8 kcal/mol; barrier 62.8 ± 0.8 kcal/mol
* C=CC1(P(C)N)[C]NPC1=C, ΔE 27.5 ± 0.8 kcal/mol; barrier 69.9 ± 0.8 kcal/mol